Easiest reactions found, calculated (gas phase, electronic energies; products apart; closed-shell steps only; machine-learned potential)

N#CC1=NCOCO1

| product | barrier (eV) | reaction energy (eV) |
|---|---|---|
| C=NC(=O)C#N.C=O | 1.51 ± 0.02 | 1.12 ± 0.02 |
| [C-]#[N+]C1=NCOCO1 | 2.40 ± 0.02 | 0.81 ± 0.02 |

C=C(C1CC1)[N+](=O)[O-]

| product | barrier (eV) | reaction energy (eV) |
|---|---|---|
| C#CC1CC1.O=NO | 2.46 ± 0.02 | 1.30 ± 0.02 |
| C=C(ON=O)C1CC1 | 2.49 ± 0.03 | 0.05 ± 0.02 |
| C=C=C1CC1.O=NO | 2.85 ± 0.02 | 1.70 ± 0.02 |
| C=C=CCCON=O | 3.35 ± 0.02 | 0.33 ± 0.03 |

CS/C=C/C1CC1

| product | barrier (eV) | reaction energy (eV) |
|---|---|---|
| CCC=C=CSC | 2.64 ± 0.09 | 0.16 ± 0.02 |
| C=CC/C=C/SC | 2.65 ± 0.09 | -0.24 ± 0.02 |
| C=C(C)/C=C/SC | 3.10 ± 0.09 | -0.51 ± 0.02 |

C=C=C=C(N=[NH2+])[N-]N

| product | barrier (eV) | reaction energy (eV) |
|---|---|---|
| C=C=C=C(N=N)NN | 0.48 ± 0.09 | -0.80 ± 0.09 |
| C=C=C1/C(=N/N)N1N | 0.48 ± 0.09 | 0.25 ± 0.09 |

OC1=CC(O)OC=N1

| product | barrier (eV) | reaction energy (eV) |
|---|---|---|
| O=C/N=C(O)\C=C/O | 0.93 ± 0.02 | -0.10 ± 0.02 |
| OC1=CC(O)=NCO1 | 2.20 ± 0.02 | -0.22 ± 0.02 |
| OC1=NCO[C@H]2O[C@@H]12 | 3.41 ± 0.03 | 0.85 ± 0.03 |

C=C(CCl)C1CC1

| product | barrier (eV) | reaction energy (eV) |
|---|---|---|
| C=C/C=C(\C)CCl | 2.67 ± 0.09 | -0.48 ± 0.02 |
| C=CCC(=C)CCl | 2.71 ± 0.09 | -0.26 ± 0.02 |
| ClC1(C2CC2)CC1 | 2.90 ± 0.09 | 0.30 ± 0.02 |
| C=C(C)C(=C)CCl | 3.16 ± 0.09 | -0.44 ± 0.02 |
| Cl[C@H]1C[C@H]1C1CC1 | 3.46 ± 0.02 | 0.42 ± 0.02 |

C=C(C)C(=C)C1CC1

| product | barrier (eV) | reaction energy (eV) |
|---|---|---|
| CC1=C(C2CC2)CC1 | 2.01 ± 0.01 | 0.28 ± 0.01 |
| C=C(C)C1=CCCC1 | 2.48 ± 0.09 | -1.10 ± 0.01 |
| C=C/C=C(\C)C(=C)C | 2.66 ± 0.09 | -0.48 ± 0.01 |
| C=C1[C@H]2CCC[C@@]12C | 3.29 ± 0.09 | -0.21 ± 0.01 |

COC(=O)/C=C/C1CC1

| product | barrier (eV) | reaction energy (eV) |
|---|---|---|
| COC1=CC(C2CC2)O1 | 2.44 ± 0.02 | 1.75 ± 0.02 |
| C=C/C=C\CC(=O)OC | 2.58 ± 0.09 | -0.27 ± 0.02 |
| C=CC/C=C/C(=O)OC | 2.61 ± 0.09 | -0.22 ± 0.02 |
| CCC=C=CC(=O)OC | 2.68 ± 0.09 | 0.22 ± 0.02 |
| CO/C(O)=C/[C@@H]1[C@@H]2C[C@H]12 | 2.95 ± 0.02 | 1.95 ± 0.02 |
| C=O.O=C=CCC1CC1 | 3.07 ± 0.02 | 1.63 ± 0.02 |
| C#CC1CC1.CO[C]O | 4.44 ± 0.02 | 3.74 ± 0.02 |

NC(=O)/C=C/C1CC1

| product | barrier (eV) | reaction energy (eV) |
|---|---|---|
| N=C(O)/C=C/C1CC1 | 1.94 ± 0.02 | 0.46 ± 0.02 |
| NC(=O)C1C=CCC1 | 2.21 ± 0.09 | -0.96 ± 0.02 |
| N/C(O)=C/[C@@H]1[C@@H]2C[C@H]12 | 2.84 ± 0.02 | 1.71 ± 0.02 |
| NC(O)=C=CC1CC1 | 2.91 ± 0.02 | 1.74 ± 0.02 |
| C=CC1CC1.N=C=O | 3.26 ± 0.02 | 0.77 ± 0.02 |
| N/C(O)=C/C=C1CC1 | 3.51 ± 0.02 | 1.26 ± 0.02 |
| N.O=C=C=CC1CC1 | 3.53 ± 0.02 | 2.16 ± 0.02 |
| O=C1NC1CC1CC1 | 3.55 ± 0.02 | 1.55 ± 0.02 |
| C#CC1CC1.N[C]O | 4.04 ± 0.02 | 3.41 ± 0.02 |

CS/C=C(\B(O)O)C1CC1

| product | barrier (eV) | reaction energy (eV) |
|---|---|---|
| CC/C=C(\C=[S+]\C)B([O-])O | 2.56 ± 0.03 | 1.47 ± 0.03 |
| C=CC/C(=C/SC)B(O)O | 2.60 ± 0.09 | -0.25 ± 0.03 |

C[C@H]1CC[C@H](O)CO1

| product | barrier (eV) | reaction energy (eV) |
|---|---|---|
| C=CCCC(O)CO | 3.12 ± 0.01 | 0.63 ± 0.01 |
| CC1CC=CCO1.O | 3.25 ± 0.01 | 0.59 ± 0.01 |
| CC1CCC=CO1.O | 3.42 ± 0.01 | 0.40 ± 0.01 |
| C/C=C/CC(O)CO | 3.49 ± 0.01 | 0.58 ± 0.01 |
| C[C@H]1CC[C@@H](CO)O1 | 3.50 ± 0.02 | 0.06 ± 0.01 |
| C=C(O)CCC(C)O | 3.87 ± 0.01 | 0.31 ± 0.01 |
| CCC(C)OCC=O | 4.15 ± 0.01 | 0.63 ± 0.01 |

C=C1CNCC(C)NO1

| product | barrier (eV) | reaction energy (eV) |
|---|---|---|
| CC1CNCC(=O)CN1 | 1.65 ± 0.09 | -1.97 ± 0.03 |
| C[C@H]1CN2C[C@]2(C)ON1 | 3.47 ± 0.03 | 0.44 ± 0.03 |
| C=C=CNCC(C)NO | 3.93 ± 0.03 | 1.03 ± 0.03 |
| C.C=C1CNCC=NO1 | 4.49 ± 0.03 | 0.75 ± 0.03 |